Calculated reactions, lowest barriers found (electronic energies, gas phase; reactants and products apart)

Start: CC[C@H](C)[C@@](N)(S)C=S
1. CC[C@H](C)[C@@]([NH3+])([S-])C=S; barrier 25.6 ± 0.6 kcal/mol, energy change +12.3 ± 0.6 kcal/mol  ([1,3] hydrogen shift)
2. C=CCC.N/C(S)=C\S; barrier 40.3 ± 0.6 kcal/mol, energy change +20.2 ± 0.6 kcal/mol
3. C/C=C\C.N/C(S)=C\S; barrier 40.9 ± 0.6 kcal/mol, energy change +18.8 ± 0.6 kcal/mol
4. CCC(C)C(N)=C=S.S; barrier 52.4 ± 2.1 kcal/mol, energy change +23.4 ± 0.6 kcal/mol  (loss of hydrogen sulfide)

* * *

Start: C#CSCPO.C=C(F)C1=CC1
1. OPCSC1=CCC(F)=C2CC12; barrier 28.4 ± 0.8 kcal/mol, energy change -63.2 ± 0.8 kcal/mol  ([4+2] cycloaddition)

* * *

Start: C=CSC(C=C)NC(C)=O
1. CC(=O)N/C=C/CCC=S; barrier 27.8 ± 0.7 kcal/mol, energy change -4.9 ± 0.7 kcal/mol  ([3,3] sigmatropic shift)
2. C=C/C=N/C(C)=O.CC=S; barrier 43.7 ± 0.7 kcal/mol, energy change +22.3 ± 0.7 kcal/mol
3. C/C=C\NC(C)=O.C=C=S; barrier 44.6 ± 0.7 kcal/mol, energy change +18.3 ± 0.7 kcal/mol
4. C=C/C=N\C(C)=O.CC=S; barrier 46.2 ± 0.7 kcal/mol, energy change +24.0 ± 0.7 kcal/mol
5. C=C=CNC(C)=O.CC=S; barrier 56.3 ± 0.7 kcal/mol, energy change +31.9 ± 0.7 kcal/mol
6. CC(=O)NC1=CCCCS1; barrier 63.5 ± 0.7 kcal/mol, energy change -23.4 ± 0.7 kcal/mol
7. C=CS[C@H]1NC(=C)O[C@H]1C; barrier 66.0 ± 0.7 kcal/mol, energy change +12.2 ± 0.7 kcal/mol
8. C=CSC1CCOC(C)=N1; barrier 79.5 ± 0.7 kcal/mol, energy change +1.5 ± 0.7 kcal/mol
9. C=CC1SCCN1C(C)=O; barrier 82.0 ± 0.7 kcal/mol, energy change -11.9 ± 0.7 kcal/mol

* * *

Start: C=CC(S/C=C/S)C(N)=O
1. NC(=O)/C=C/CC(S)C=S; barrier 22.6 ± 0.7 kcal/mol, energy change -3.6 ± 0.7 kcal/mol  ([3,3] sigmatropic shift)
2. NC(=O)/C=C\CC(S)C=S; barrier 30.9 ± 0.7 kcal/mol, energy change -4.0 ± 0.7 kcal/mol  ([3,3] sigmatropic shift)
3. C=CC(SCC=S)C(N)=O; barrier 56.8 ± 0.7 kcal/mol, energy change -0.3 ± 0.7 kcal/mol  ([1,3] hydrogen shift)
4. C=C[C@H]1SC[C@H](S)OC1=N; barrier 57.2 ± 0.7 kcal/mol, energy change +8.0 ± 0.7 kcal/mol
5. C=C/C=C(/N)O.S=C=CS; barrier 57.6 ± 0.7 kcal/mol, energy change +42.0 ± 0.7 kcal/mol
6. C/C=C\S/C=C/S.N=C=O; barrier 59.8 ± 0.7 kcal/mol, energy change +13.3 ± 0.7 kcal/mol  (loss of isocyanic acid)

* * *

Start: C=CCS/C=C/CCl
1. C=CCC(C=S)CCl; barrier 31.4 ± 0.6 kcal/mol, energy change -0.6 ± 0.6 kcal/mol  ([3,3] sigmatropic shift)
2. C=CC.S=C=CCCl; barrier 46.3 ± 0.6 kcal/mol, energy change +23.1 ± 0.6 kcal/mol  (loss of propene)
3. C=C=C.S=CCCCl; barrier 60.6 ± 0.6 kcal/mol, energy change +34.4 ± 0.6 kcal/mol
4. ClCC1CC=CSC1; barrier 63.2 ± 0.6 kcal/mol, energy change -23.8 ± 0.6 kcal/mol
5. ClC[C@H]1C[C@@H]2CS[C@H]12; barrier 83.2 ± 0.6 kcal/mol, energy change -0.2 ± 0.6 kcal/mol

* * *

Start: CCC(=S)CCl.O=C(Br)CCl
1. CCC(Br)(CCl)SC(=O)CCl; barrier 23.8 ± 0.8 kcal/mol, energy change -17.1 ± 0.8 kcal/mol
2. C/C=C(\CCl)SC(O)(Br)CCl; barrier 27.6 ± 0.8 kcal/mol, energy change -6.5 ± 0.8 kcal/mol  (addition)
3. CC/C(=C/Cl)SC(O)(Br)CCl; barrier 31.4 ± 0.8 kcal/mol, energy change -4.3 ± 0.8 kcal/mol  (addition)
4. C/C=C(/CCl)SOC(Br)CCl; barrier 41.9 ± 0.8 kcal/mol, energy change +10.1 ± 0.8 kcal/mol  (addition)

* * *

Start: S=C(Br)N1N=C2SC2CP1
1. S=C(Br)N1[NH+]=C2SC2C[P-]1; barrier 48.6 ± 0.8 kcal/mol, energy change +35.8 ± 2.1 kcal/mol  (hydrogen shift)
2. S=C1C=CPN(C(=S)Br)N1; barrier 66.8 ± 2.2 kcal/mol, energy change -19.9 ± 0.7 kcal/mol

* * *

Start: C=CSC(C=C)c1ccco1
1. S=CCC/C=C/c1ccco1; barrier 25.2 ± 0.8 kcal/mol, energy change -8.2 ± 0.8 kcal/mol  ([3,3] sigmatropic shift)
2. C/C=C/c1ccco1.C=C=S; barrier 39.9 ± 0.8 kcal/mol, energy change +14.7 ± 0.8 kcal/mol
3. C=C/C=C1\CC=CO1.C=C=S; barrier 51.0 ± 0.8 kcal/mol, energy change +32.0 ± 0.8 kcal/mol
4. C=C=Cc1ccco1.CC=S; barrier 52.8 ± 0.8 kcal/mol, energy change +27.6 ± 0.8 kcal/mol
5. C=C[C@H]1S[C@H]2C[C@H]3C=C[C@@]12O3; barrier 53.3 ± 0.8 kcal/mol, energy change +28.9 ± 0.8 kcal/mol
6. C=C[C@H]1SC(=C)[C@H]2[CH-]C=C1[OH+]2; barrier 120.3 ± 0.8 kcal/mol, energy change +74.4 ± 0.8 kcal/mol